Computed reactions and their energies (gas phase, electronic energies; products apart; closed-shell steps only; ±3 kJ/mol)

Start: C=CCC/C(CC(C)=O)=N/C

| product | reaction energy (kJ/mol) |
|---|---|
| C=CCCC(/C=C(/C)O)=N/C | 34 |
| C=CCCC(=C)N=C.CC=O | 123 |
| C=CC/C=C(/CC(C)=O)NC | 6 |

Start: C/N=C(\CCl)CCO

| product | reaction energy (kJ/mol) |
|---|---|
| C=C(CCl)NC.C=O | 90 |
| C=NC(=C)CCO.Cl | 73 |
| CN/C(=C\CO)CCl | 26 |
| C=C/C(CCl)=N/C.O | 57 |
| C/N=C(/C)CCl.C=O | 91 |

Start: C/N=C(\CCC(=O)O)C1CCC1

| product | reaction energy (kJ/mol) |
|---|---|
| CN1C(=C2CCC2)CCC1(O)O | 39 |
| C=N[C@@]1(C2CCC2)CC[C@H](O)O1 | 57 |
| CC/C(=N\C)C1CCC1.O=C=O | -19 |
| C=NC(=C)C1CCC1.CC(=O)O | 97 |